Loss of hydrogen sulfide, calculated reaction energy (gas phase, electronic energies; reactants and products apart; closed-shell steps only; machine-learned potential, ±0.6 kcal/mol)

reaction energy in kcal/mol
C/C=C(\C)C(C)(S)Cl>>C=C/C(C)=C(\C)Cl.S  15.7
CCC(P)=C=CS>>C#CC(=P)CC.S  18.1
CC1=C(C(O)S)CC1>>CC1=C(C=O)CC1.S  9.0
CCC(P)=C=CS>>C#C/C(P)=C\C.S  18.0
CN[C@@]1(S)C[C@@H]1[C@@H](C)S>>C/C=C1\CC1(S)NC.S  32.1
OC1(CS)CCO1>>O=C1CCCO1.S  -17.7
CC1=C(C)[C@@H](O)[C@H](S)CP1>>CC1=C(C)C(O)C=CP1.S  20.9
CC(C)=C=C=S.CP1NC1(F)S>>CC(C)=C=C=S.CP1=NC=1F.S  23.4
CO[C@@]1(S)NCO[C@H]1F>>COC1=NCOC1F.S  3.8
CNOC(N)(SN)C(=O)S>>CNOC1(N)SNC1=O.S  18.8
C[C@@H]1[C@@H](S)C[C@@](N)(Cl)[C@H]1C>>CC1=CC[C@@](N)(Cl)[C@H]1C.S  18.6
C[SiH2]/C(C)=C(/CO)C(=N)S>>C[SiH2]/C(C)=C(\C#N)CO.S  4.4